Calculated relative energies of isomers, kcal/mol (electronic energies, gas phase; best shapes found; ±0.7 kcal/mol)

C=C1C[C@@H](N)[C@H](O)S1 < CC(=S)CC(N)C=O < C=C(S)CC(N)C=O < C=C(C)SC(O)C=N
0.0, 7.9, 12.2, 20.7

C=C(/C=N/C)CC(C)C=O < C=C(/C=N/C)C/C(C)=C\O < C=C1CC(C)=COC1NC < CNC=C1CC(C)(C=O)C1 < C=C(/C=N\C)C/C(C)=C\O
0.0, 1.3, 1.5, 12.3, 15.6

O=C(C(=S)Br)C1=NCCC1 < C=C/C(=N\C)C(=O)C(=S)Br < C=NC1(C(=S)C(=O)Br)CC1 < C=NC1(C(=O)C(=S)Br)CC1 < O=C=C(Br)SCN=C1CC1 < BrC1=C2OCN(S1)C21CC1
0.0, 22.3, 22.9, 28.1, 47.7, 92.9

COC(=O)/N=C1\CCCCO1 < C=CCC/C(O)=N\C(=O)OC < CO/C(O)=N/C1=CCCCO1 < COC1=N[C@@H]2OCCC[C@H]2O1 < C=C1/N=C(/OC)OCCCO1
0.0, 4.5, 12.2, 18.9, 33.2